[1,3] hydrogen shift: 25 computed examples (gas phase, electronic energies; closed-shell steps only)

barrier in kJ/mol
CCNC(C)(C)[SiH3]>>CC[NH2+]C(C)(C)[SiH2-]  212 ± 2
C=CC/N=C(/N)[O-]>>C=CCNC(=N)[O-]  167 ± 2
C=C1C(=C=CO)CNC1Cl>>C=C1/C(=C\C=O)CNC1Cl  218 ± 3
CC1=NO[C@]2(O)C[C@H]1N=N2>>C=C1NO[C@]2(O)C[C@H]1N=N2  293 ± 3
C=C=C1OC=C(O)[SiH2]C1=O>>C=C=C1OCC(=O)[SiH2]C1=O  264 ± 3
CC1=NCCN1C>>C=C1[N-]CC[NH+]1C  320 ± 2
C=N[C@]1(N)NC[C@@H]([SiH2]C)C1=O>>C=NC1(N)NCC([SiH2]C)=C1O  301 ± 3
C[SiH2]/C(O)=C\S>>C[SiH2]C(=O)CS  242 ± 2
CCC(N)(OC)[SiH2]CCS>>C[CH-]C([NH3+])(OC)[SiH2]CCS  315 ± 3
CC1=NCCN1C>>C=C1NCCN1C  293 ± 2
CC(C)(ON)C(=O)S>>CC(C)(ON)C(O)=S  136 ± 2
C[C@]1(F)C=C(S)O[C@@]1(O)Cl>>C[C@]1(F)CC(=S)O[C@@]1(O)Cl  222 ± 3
CC(=O)N[Si](C)(C)C>>C=C(O)N[Si](C)(C)C  280 ± 2
C=C(N)/C(Br)=C(/N)SC>>C=C(N)/C(Br)=C(/[NH-])[SH+]C  241 ± 3
C/C=C(\NC)C(C)CC>>CC/C(=N/C)C(C)CC  259 ± 3
C=CSC(N)=S>>C=CSC(=N)S  168 ± 2
C[C@H]1CC(C(N)=O)=N[C@@H]1C>>C[C@H]1CC(C(=N)O)=N[C@@H]1C  205 ± 3
NC#CC(S)=C=S>>NC#CC(=S)C=S  192 ± 9
CSC(=S)[C@H]1O[C@@H]1O>>CS/C(S)=C1\OC1O  253 ± 2
C[C@]1(Cl)OCCC(=O)[C@@H]1Cl>>C[C@]1(Cl)OCC=C(O)[C@@H]1Cl  320 ± 3
N=C=CC/N=C/N>>N=C/C=C/N=C/N  246 ± 2
CS(=O)C#N>>[CH2-][S+](O)C#N  222 ± 2
C=CN1SNC(=S)OC1O>>C=CN1SN=C(S)OC1O  127 ± 3
C/N=N/C=N/C(C)C=O>>CNN=C=NC(C)C=O  258 ± 3
CN(O)/C(CCNN)=N\O>>CN(O)/C(=C\CNN)NO  268 ± 3